Lowest calculated barriers found (electronic energies, gas phase; relative to the pair in contact; products in contact; closed-shell steps only; ±2 kJ/mol)

# F.O=S(=O)(Cl)C=[N+]([O-])[O-]
* O=[N+]([O-])CS(=O)(=O)F.[Cl-], activation energy 105 kJ/mol, ΔE -28 kJ/mol

* * *

# CS.[S-]C1=CCC1
* CS.[CH-]=C(S)C=C, activation energy 351 kJ/mol, ΔE 189 kJ/mol